Computed barriers and reaction energies (electronic energies, gas phase; closed-shell steps only; ±0.04 eV)

c1ccc(OC2=N[NH:1]C[CH2:2]2)cc1>>c1ccc(OC2=[CH:2]C[NH2+:1][N-]2)cc1
broken C2–H3; formed N1–H3
Ea = 2.57 eV   ΔE 1.70 eV

c1ccc(OC2=NN[CH2:2][CH2:1]2)cc1>>c1ccc(OC([N-][NH+]=[CH2:2])=[CH2:1])cc1
broken C1–C2
Ea = 2.74 eV   ΔE 1.59 eV